Easiest reactions found, calculated (electronic energies, gas phase; relative to separate molecules; machine-learned potential, ±4 kJ/mol)

Reactions of Brc1ccncc1.C=NC1=CC1C
→ C=N[C@@]12[C@@H]([C@H]3C=N[C@@H]1C=C3Br)[C@@H]2C: reaction energy -119 kJ/mol, barrier 74 kJ/mol  ([4+2] cycloaddition)
→ C=N[C@@]12[C@@H]([C@H]3C=C(Br)[C@@H]1C=N3)[C@@H]2C: reaction energy -116 kJ/mol, barrier 78 kJ/mol  ([4+2] cycloaddition)
→ C=N[C@@]12[C@@H]([C@@H]3C=N[C@H]1C=C3Br)[C@@H]2C: reaction energy -114 kJ/mol, barrier 85 kJ/mol  ([4+2] cycloaddition)
→ C[C@@H]1C=C1N1C[C@@H]2C=N[C@H]1C=C2Br: reaction energy -1 kJ/mol, barrier 121 kJ/mol  ([4+2] cycloaddition)
→ C[C@@H]1C2=NC[C@H]3N=CC=C(Br)[C@H]3[C@H]21: reaction energy -79 kJ/mol, barrier 122 kJ/mol  ([4+2] cycloaddition)
→ C[C@@H]1C2=NC[C@@H]3C=NC=C[C@]3(Br)[C@H]21: reaction energy -86 kJ/mol, barrier 140 kJ/mol  ([4+2] cycloaddition)
→ C=NC1=C(C)[C@@H]1[C@H]1CC(Br)=CC=N1: reaction energy -3 kJ/mol, barrier 162 kJ/mol  (addition)
→ C=NC1=C([C@@H]2C=C(Br)CC=N2)[C@@H]1C: reaction energy 25 kJ/mol, barrier 193 kJ/mol  (addition)